Calculated relative energies of isomers, kcal/mol (gas phase, no zero-point energy; best shapes found)

| isomer | energy |
|---|---|
| BC(C)/N=C/BO | 0 |
| BC(C)NBC=O | 8 ± 1 |
| B[N+](/[BH-]=C/O)=C/C | 23 ± 2 |
| B[C@@H](C)N1B[C@H]1O | 39 ± 1 |
| [BH3-]/C(C)=N\BC=[OH+] | 50 ± 1 |
| [BH3-]C/C=[N+]1\BC1O | 60 ± 1 |

| isomer | energy |
|---|---|
| CO/C=C(\C)C=N | 0 |
| COC1NC=C1C | 22 ± 1 |
| COCC1(C)C=N1 | 31 ± 1 |